[R]COC(=O)OC: computed barriers for 10 substituents R (gas phase, electronic energies; closed-shell steps only; lowest routes found; machine-learned potential)

R = 2-hydroxyethyl: COC(=O)OCCCO → CO[C]O.O=CCCO

barrier, kcal/mol
COC(=O)OCc1ccncc1 → CO[C]O.O=Cc1ccncc1: 91.5 ± 2.2
COC(=O)OCC#N → CO[C]O.N#CC=O: 98.9 ± 0.6
COC(=O)OCc1ccco1 → CO[C]O.O=Cc1ccco1: 101.5 ± 0.5
COC(=O)OCF → CO[C]O.O=CF: 101.8 ± 0.5
COC(=O)OC[SiH3] → CO[C]O.O=C[SiH3]: 102.7 ± 0.5
COC(=O)OCc1cccs1 → CO[C]O.O=Cc1cccs1: 107.1 ± 0.8
CCOC(=O)OC → CC=O.CO[C]O: 107.2 ± 0.3
COC(=O)OCC1CCC1 → CO[C]O.O=CC1CCC1: 107.3 ± 0.4
COC(=O)OC → C=O.CO[C]O: 107.9 ± 0.3
COC(=O)OCCCO → CO[C]O.O=CCCO: 108.1 ± 0.4